Addition, calculated (gas phase, electronic energies; relative to separate molecules; closed-shell steps only; ±3 kJ/mol)

(barrier, reaction energy; kJ/mol)
BO.Fc1ccc(CCl)cc1 | OBC1C=C(F)CC=C1CCl | 194 | -10
C#N.CC(=O)CCl | [C-]#[N+]C(C)(O)CCl | 203 | 8
BCC(C)(C)Cl.CC1=CON1Cl | CC(C)(Cl)CBC1(C)CON1Cl | -4 | -158
BO.Cc1ccc(CCl)cc1 | C[C@]1(BO)C=C[C@H](CCl)C=C1 | 194 | 12
C=CN(C)C.CSCCl | CC(CSCCl)N(C)C | 261 | -83
C=CN(C)C.OCCCCl | CN(C)CCOCCCCl | 275 | -39